Easiest reactions found, calculated (electronic energies, gas phase; reactants and products apart; closed-shell steps only; from a machine-learned potential)

# C[SiH2][C@@H]1PO[C@H]1CCBr
→ C[SiH2]/C=C/CCBr.O=P: barrier 37.8 ± 0.6 kcal/mol, reaction energy 23.2 ± 0.6 kcal/mol
→ C[SiH2]C=P.O=CCCBr: barrier 58.6 ± 0.6 kcal/mol, reaction energy 27.9 ± 0.6 kcal/mol
→ C[SiH2]C(=P)C(O)CCBr: barrier 75.3 ± 0.6 kcal/mol, reaction energy 11.2 ± 0.6 kcal/mol
# CC=C=C=N/C(=C/C)OC
→ C/C=C1/[C]N=C(OC)C1C: barrier 36.9 ± 0.7 kcal/mol, reaction energy 3.7 ± 2.1 kcal/mol
# [SiH3][SiH2]Cl
→ Cl.[SiH2]=[SiH2]: barrier 77.5 ± 0.3 kcal/mol, reaction energy 69.7 ± 0.2 kcal/mol
→ [H][H].[SiH2]=[SiH]Cl: barrier 81.5 ± 0.2 kcal/mol, reaction energy 53.4 ± 0.2 kcal/mol
# C=C=C(P)C=C.CCC(F)NC
→ C=C/C(P)=C\CC(F)(CC)NC: barrier 43.7 ± 2.2 kcal/mol, reaction energy -36.9 ± 0.8 kcal/mol
→ C=C(/C(P)=C\C)[C@@H](C)[C@H](F)NC: barrier 54.0 ± 0.8 kcal/mol, reaction energy -33.4 ± 0.8 kcal/mol
→ C=C(/C(P)=C\C)[C@@H](C)[C@@H](F)NC: barrier 58.0 ± 0.8 kcal/mol, reaction energy -31.9 ± 0.8 kcal/mol
→ C=C(CCC(F)NC)/C(P)=C\C: barrier 58.2 ± 0.8 kcal/mol, reaction energy -33.2 ± 0.8 kcal/mol